Calculated reactions (electronic energies, gas phase; from a machine-learned potential)

reactant: CC(=O)/C=C/[C@H:3]1[CH2:1][C@H:2]1[B:4](O)O
product: CC(=O)/C=C/[CH:3]([CH:2]=[CH2:1])[B:4](O)O
bonds: broken C1–C3, C2–B4; formed C3–B4
barrier: 226 ± 9 kJ/mol
reaction energy: 1 ± 3 kJ/mol

reactant: CC(=O)/[CH:2]=[CH:1]/[C@H]1C[C@H]1B(O)[OH:3]
product: CC(=O)[CH2:2][C@H:1]1[C@H]2C[C@H]2B(O)[O:3]1
bonds: broken O3–H4; formed C1–O3, C2–H4
barrier: 248 ± 3 kJ/mol
reaction energy: -23 ± 3 kJ/mol